Computed reactions and their energies (electronic energies, gas phase; relative to separate molecules; ±0.7 kcal/mol)

{"reactant": "C#N.Nc1ccc(C2C=CCC2)cc1", "reactions_kcal_mol": [{"product": "N=CC1C=C(c2ccc(N)cc2)CC1", "reaction_energy": -14.2, "type": "addition"}, {"product": "C=N[C@H]1C=CC[C@@H]1c1ccc(N)cc1", "reaction_energy": -2.9, "type": "addition"}, {"product": "C=N[C@H]1C=C([C@@H]2C=CCC2)C=CC1=N", "reaction_energy": 27.2, "type": "addition"}]}

* * *

{"reactant": "C#N.C1=CC(C2CC2)CC1", "reactions_kcal_mol": [{"product": "N=C[C@H]1C=CC[C@@H]1C1CC1", "reaction_energy": -9.7, "type": "addition"}, {"product": "N=C[C@H]1C=CC[C@H]1C1CC1", "reaction_energy": -9.1, "type": "addition"}, {"product": "C=N[C@H]1C=CC[C@@H]1C1CC1", "reaction_energy": -3.0, "type": "addition"}, {"product": "C=N[C@H]1C=CC[C@H]1C1CC1", "reaction_energy": -2.3, "type": "addition"}, {"product": "[C-]#[N+][C@H]1CCC[C@@H]1C1CC1", "reaction_energy": -8.0, "type": "addition"}, {"product": "N=C[C@H]1CC=C[C@@H]1C1CC1", "reaction_energy": -9.8, "type": "addition"}, {"product": "N=CC1=CC(C2CC2)CC1", "reaction_energy": -15.0, "type": "addition"}]}

* * *

{"reactant": "F.OC1C=CCC1", "reactions_kcal_mol": [{"product": "O[C@H]1CCC[C@H]1F", "reaction_energy": -13.8, "type": "addition"}, {"product": "O[C@H]1CC[C@H](F)C1", "reaction_energy": -14.4, "type": "addition"}, {"product": "O[C@H]1CC[C@@H](F)C1", "reaction_energy": -14.5, "type": "addition"}, {"product": "O[C@H]1CCC[C@@H]1F", "reaction_energy": -12.3, "type": "addition"}]}